[R]C#C with formic acid (addition): computed barriers against R (electronic energies, gas phase; relative to separate molecules; lowest routes found)

R = carboxy: C#CC(=O)O.O=CO → C=C(OC=O)C(=O)O

barrier, reaction energy (eV)
acetamido: 1.10 ± 0.03, -1.35 ± 0.03
isopropyl: 1.30 ± 0.02, -1.16 ± 0.01
tert-butyl: 1.32 ± 0.02, -1.12 ± 0.02
ethyl: 1.32 ± 0.01, -1.17 ± 0.01
chloro: 1.33 ± 0.02, -1.38 ± 0.02
chloromethyl: 1.33 ± 0.02, -1.25 ± 0.02
cyanomethyl: 1.33 ± 0.02, -1.25 ± 0.02
methyl: 1.34 ± 0.01, -1.15 ± 0.01
difluoromethyl: 1.35 ± 0.02, -1.29 ± 0.02
4-methoxyphenyl: 1.38 ± 0.02, -1.10 ± 0.02
H: 1.42 ± 0.01, -1.14 ± 0.01
carboxy: 1.43 ± 0.01, -1.32 ± 0.01
4-(trifluoromethyl)phenyl: 1.45 ± 0.05, -1.11 ± 0.05
cyano: 1.52 ± 0.02, -1.05 ± 0.02